Lowest calculated barriers found (gas phase, no zero-point energy; relative to separate molecules; products apart, ions in contact; closed-shell steps only; from a machine-learned potential)

CN(C)CC(C)(C)O
- CC(C)=CN(C)C.O: energy change 60 ± 2 kJ/mol, barrier 294 ± 2 kJ/mol
- C=C(C)CN(C)C.O: energy change 66 ± 2 kJ/mol, barrier 295 ± 2 kJ/mol
- [CH]N(C)CC(C)(C)O.[H][H]: energy change 274 ± 2 kJ/mol, barrier 351 ± 3 kJ/mol
- CC(C)=O.CN(C)C: energy change 49 ± 2 kJ/mol, barrier 358 ± 2 kJ/mol
- C.CC(=O)CN(C)C: energy change 40 ± 2 kJ/mol, barrier 368 ± 2 kJ/mol

* * *

CC1(C)NSC1(C)S
- CC(=S)C(C)(C)NS: energy change -13 ± 2 kJ/mol, barrier 158 ± 3 kJ/mol
- CC(=S)S.CC(C)=N: energy change -8 ± 2 kJ/mol, barrier 219 ± 9 kJ/mol
- CC(C)=C(C)S.N=S: energy change 144 ± 2 kJ/mol, barrier 285 ± 2 kJ/mol
- CC(=S)SNC(C)C: energy change -45 ± 2 kJ/mol, barrier 295 ± 2 kJ/mol

* * *

N[C@]1(CO)C[C@@H]1Cl
- C=CC(=N)CO.Cl: energy change 6 ± 2 kJ/mol, barrier 137 ± 2 kJ/mol
- N=C1CCC1Cl.O: energy change 8 ± 2 kJ/mol, barrier 301 ± 2 kJ/mol
- C=C(N)CC(O)Cl: energy change -63 ± 2 kJ/mol, barrier 324 ± 2 kJ/mol
- Cl.NC1(CO)C=C1: energy change 178 ± 2 kJ/mol, barrier 325 ± 2 kJ/mol
- Cl.N=C1CC1CO: energy change 105 ± 2 kJ/mol, barrier 347 ± 2 kJ/mol
- C=O.N[C@@H]1C[C@@H]1Cl: energy change 100 ± 2 kJ/mol, barrier 427 ± 2 kJ/mol

* * *

COC1=C[S+]2[BH2-]C2C1
- COC1=CSBCC1: energy change -106 ± 2 kJ/mol, barrier 156 ± 3 kJ/mol
- COC1=CC[BH2-][S+]=C1: energy change 36 ± 2 kJ/mol, barrier 171 ± 3 kJ/mol
- COC1C=C[BH2-][S+]=C1: energy change 71 ± 2 kJ/mol, barrier 234 ± 2 kJ/mol

* * *

CC(C)N(C)C(C)C
- C.C/C=[N+](\C)[C-](C)C: energy change 194 ± 2 kJ/mol, barrier 335 ± 2 kJ/mol
- C.C=CN(C)C(C)C: energy change 58 ± 2 kJ/mol, barrier 352 ± 9 kJ/mol

* * *

O=C=C=C(C(=O)Cl)[C@]12N[C@H]1O2
- N=C(C=O)C(=C=C=O)C(=O)Cl: energy change -273 ± 3 kJ/mol, barrier 20 ± 3 kJ/mol
- N=CC(=O)C(=C=C=O)C(=O)Cl: energy change -272 ± 3 kJ/mol, barrier 23 ± 3 kJ/mol

* * *

C1=CCCC1.FCC1(P)CS1
- FCC1(PC2CCCC2)CS1: energy change -104 ± 3 kJ/mol, barrier 204 ± 3 kJ/mol

* * *

CSCC1CS1
- CSC/C=C/S: energy change 10 ± 2 kJ/mol, barrier 240 ± 9 kJ/mol
- [CH2-]/[S+]=C\CSC: energy change 150 ± 2 kJ/mol, barrier 240 ± 2 kJ/mol
- C=C(S)CSC: energy change 7 ± 2 kJ/mol, barrier 248 ± 9 kJ/mol
- CS/C=C/CS: energy change 13 ± 2 kJ/mol, barrier 252 ± 2 kJ/mol

* * *

C[C@H]1C2=C(O)[C@H]21
- C/C=C1C=C\1O: energy change -68 ± 1 kJ/mol, barrier 179 ± 1 kJ/mol
- CC1=CC=C1O: energy change -52 ± 1 kJ/mol, barrier 215 ± 1 kJ/mol
- CC1CC1=C=O: energy change -183 ± 1 kJ/mol, barrier 236 ± 1 kJ/mol

* * *

COC(C)(N)C(=S)N(C)O
- CC(=N)C(=S)N(C)O.CO: energy change 57 ± 3 kJ/mol, barrier 212 ± 3 kJ/mol
- C=NC(=S)C(C)(N)OC.O: energy change -43 ± 3 kJ/mol, barrier 304 ± 3 kJ/mol
- C=NO.COC(C)(N)C=S: energy change 121 ± 3 kJ/mol, barrier 321 ± 3 kJ/mol

* * *

C=[NH+]COC
- C=O.C=[NH+]C: energy change -1 ± 1 kJ/mol, barrier 139 ± 1 kJ/mol
- C=NC[OH+]C: energy change 99 ± 1 kJ/mol, barrier 146 ± 1 kJ/mol
- C=NC[O+]=C.[H][H]: energy change 232 ± 1 kJ/mol, barrier 284 ± 2 kJ/mol

* * *

COC1OCC1=N
- C=O.NC1=COC1: energy change 111 ± 2 kJ/mol, barrier 255 ± 2 kJ/mol
- C=C=N.COC=O: energy change -25 ± 2 kJ/mol, barrier 301 ± 2 kJ/mol
- COCC(=N)C=O: energy change -69 ± 2 kJ/mol, barrier 310 ± 2 kJ/mol
- C=[O+][CH-]C(=N)CO: energy change 129 ± 2 kJ/mol, barrier 317 ± 2 kJ/mol
- COC=O.[C]1CN1: energy change 185 ± 2 kJ/mol, barrier 349 ± 2 kJ/mol
- COC(C#N)OC: energy change -60 ± 2 kJ/mol, barrier 360 ± 2 kJ/mol
- COCOCC#N: energy change -70 ± 2 kJ/mol, barrier 361 ± 2 kJ/mol